Computed reactions, easiest found (gas phase, no zero-point energy; products apart; closed-shell steps only; from a machine-learned potential)

product, barrier, reaction energy (kcal/mol)

Start: C/C=N/CC=N
C#N.C=NCC	47.8 ± 0.4	13.2 ± 0.4  (loss of hydrogen cyanide)
CC1N=CCN1	50.6 ± 0.5	-11.0 ± 0.4
C#N.[CH2-]/[NH+]=C/C	55.2 ± 0.5	45.9 ± 0.4  (loss of hydrogen cyanide)
C=CNCC=N	68.8 ± 0.5	5.6 ± 0.4  ([1,3] hydrogen shift)
C#N.C/C=N/C	100.7 ± 0.5	9.2 ± 0.4  (loss of hydrogen cyanide)
Start: CCC1(CC)COC1
C=C(CC)CC.C=O	68.3 ± 0.3	9.1 ± 0.3  (retro-[2+2] cycloaddition)
Start: CC1=C[C@](O)(F)[C@@H]1C
CC1=CC(=O)C1C.F	37.8 ± 0.6	3.6 ± 0.6  (loss of hydrogen fluoride)
C=C(C)C(C)C(=O)F	69.5 ± 0.6	-23.3 ± 0.6
CC/C(C)=C\C(=O)F	71.2 ± 0.6	-26.6 ± 0.6
CC1=CC(F)=C1C.O	87.6 ± 0.6	55.6 ± 0.6  (loss of water)
Start: CSOC(=C=C(F)SF)SC
C=S.CSC(=O)/C=C(/F)SF	26.3 ± 0.8	-22.9 ± 0.8
CSO/C(SC)=C(/F)C(F)=S	48.7 ± 0.8	-31.4 ± 0.8  ([1,3] shift of a group)
C=S.CSOC#CC(F)SF	52.9 ± 0.8	38.9 ± 0.8
C=S.CSC(O)=C=C(F)SF	56.7 ± 0.8	10.4 ± 0.8
CSO/C(SC)=C1\SC1(F)F	57.4 ± 0.8	-23.8 ± 0.8
Start: C/C=C(/BC(C)C)C(C)CN
C/C=C(\BC(C)C)CC.C=N	55.9 ± 0.8	21.9 ± 0.8
Start: C#CCC(C)(O)COC#C
C#COCC(C)=O.C=C=C	49.2 ± 0.4	15.9 ± 0.5
C#CCC1(C)COC(=C)O1	56.2 ± 0.4	-39.6 ± 0.4
C#COCC(=C)O.C=C=C	63.4 ± 0.5	26.4 ± 0.4
C#CCC1(C)CO[C]CO1	66.3 ± 0.4	14.3 ± 0.4
C#CO/C=C(\C)O.C=C=C	67.3 ± 0.4	27.8 ± 0.4
C#COCC1(C)CC(=C)O1	81.2 ± 0.5	-7.8 ± 0.4
C#CCC(C)=O.C#COC	97.0 ± 0.4	15.7 ± 0.4